Calculated reactions, lowest barriers found (gas phase, electronic energies; reactants and products apart; closed-shell steps only; from a machine-learned potential)

Reactant: CCC(=C=O)N(C)C#CNN
Product: CCC(=C=O)N(C)[C]/C=N\N
Barrier: 254 ± 4 kJ/mol
Reaction energy: -18 ± 3 kJ/mol

* * *

Reactant: O=C1ONC1=S.O[C@@H]1[C@H](S)[C@@H]1Cl
Product: O=C(ONC=S)S[C@H]1[C@@H](O)[C@H]1Cl
Barrier: 253 ± 4 kJ/mol
Reaction energy: -121 ± 4 kJ/mol

* * *

Reactant: C#C[C@@]1(N=C)N=N[C@H](O)O1
Product: C#C/C(=[NH+]\[CH2-])OC=O.N#N
Barrier: 60 ± 3 kJ/mol
Reaction energy: -95 ± 3 kJ/mol

Reactant: C#C[C@@]1(N=C)N=N[C@H](O)O1
Product: C#C[C-](N=C)/[O+]=C/O.N#N
Barrier: 90 ± 3 kJ/mol
Reaction energy: 33 ± 9 kJ/mol

Reactant: C#C[C@@]1(N=C)N=N[C@H](O)O1
Product: C#N.C=C=C1N=NC(O)O1
Barrier: 169 ± 3 kJ/mol
Reaction energy: 9 ± 3 kJ/mol

Reactant: C#C[C@@]1(N=C)N=N[C@H](O)O1
Product: C#CC(O)(N=C)/N=N\C=O
Barrier: 205 ± 3 kJ/mol
Reaction energy: 76 ± 3 kJ/mol

Reactant: C#C[C@@]1(N=C)N=N[C@H](O)O1
Product: C#C.C=Nc1nnc(O)o1
Barrier: 225 ± 3 kJ/mol
Reaction energy: -6 ± 3 kJ/mol

Reactant: C#C[C@@]1(N=C)N=N[C@H](O)O1
Product: C#CC(N=C)(N=N)OC=O
Barrier: 228 ± 3 kJ/mol
Reaction energy: 40 ± 3 kJ/mol

* * *

Reactant: CB/N=C(\F)Cl.NC(=S)C#CF
Product: CB(/N=C(/F)Cl)SC(N)=C=CF
Barrier: -24 ± 4 kJ/mol
Reaction energy: -249 ± 4 kJ/mol